Loss of methanethiol: 8 computed examples (electronic energies, gas phase; products apart; closed-shell steps only; ±0.7 kcal/mol)

barrier, reaction energy in kcal/mol
CSC(=N)CF | CS.N#CCF | 64 | 16
CS(=O)(=O)C(=N)CS | CS.CS(=O)(=O)C#N | 101 | 22
CNC/C(C)=C(\S)SSC | C=C(CNC)C(=S)S.CS | 50 | 22
N=C(CS)C(F)(F)F | CS.N#CC(F)(F)F | 102 | 19
CSC(=N)Cc1ccc(C#N)cc1 | CS.N#CCc1ccc(C#N)cc1 | 61 | 12
CNC/C(C)=C(\S)SSC | CN/C=C(\C)C(=S)S.CS | 59 | 9
CSC(=N)Cc1cccs1 | CS.N#CCc1cccs1 | 61 | 12
N=C(CS)c1ccc(N)cc1 | CS.N#Cc1ccc(N)cc1 | 100 | 6